Easiest reactions found, calculated (gas phase, no zero-point energy; reactants and products apart; closed-shell steps only; from a machine-learned potential)

# BrC1CCCC1.OB1CC=CO1
- C/C=C\OB(O)[C@@H]1CC[C@@H](Br)C1: energy change -29 ± 4 kJ/mol; activation energy 272 ± 4 kJ/mol
# COC(C)CC1CCC1
- C=CCC1CCC1.CO: energy change 80 ± 2 kJ/mol; activation energy 288 ± 2 kJ/mol  (loss of methanol)
- C/C=C/C1CCC1.CO: energy change 70 ± 2 kJ/mol; activation energy 300 ± 2 kJ/mol  (loss of methanol)
- C=C(CC)CC(C)OC: energy change -23 ± 2 kJ/mol; activation energy 341 ± 9 kJ/mol
# C#CCC(CC(=O)OC)C(=O)O
- C#CCC1CC(=O)OC1=O.CO: energy change 75 ± 2 kJ/mol; activation energy 217 ± 2 kJ/mol  (loss of methanol)
- C#CCC1C=C(OC)OC1(O)O: energy change 133 ± 2 kJ/mol; activation energy 237 ± 2 kJ/mol
- C=C1CC(CC(=O)OC)C(=O)O1: energy change -101 ± 2 kJ/mol; activation energy 259 ± 2 kJ/mol
- CO[C@@]1(O)C=C=C[C@H](C(=O)O)C1: energy change 145 ± 2 kJ/mol; activation energy 287 ± 2 kJ/mol
- C#CCC(/C=C(/O)OC)C(=O)O: energy change 119 ± 2 kJ/mol; activation energy 312 ± 2 kJ/mol  ([1,3] hydrogen shift)
- C#CCC(=C=O)CC(=O)OC.O: energy change 164 ± 2 kJ/mol; activation energy 340 ± 2 kJ/mol  (loss of water)
- COC(=O)CC1CC(O)=CC1=O: energy change -101 ± 2 kJ/mol; activation energy 400 ± 2 kJ/mol
# O=C(C#CF)C(O)C[SiH3]
- O=C1/C(=C/F)[SiH2]CC1O: energy change -245 ± 3 kJ/mol; activation energy 136 ± 3 kJ/mol
- OC1C[SiH2]OC1=C=CF: energy change -201 ± 3 kJ/mol; activation energy 172 ± 3 kJ/mol
- O[C@@H]1C[SiH2]O[C@H]1C#CF: energy change -129 ± 3 kJ/mol; activation energy 210 ± 3 kJ/mol
- O=C1C=C(F)OC1C[SiH3]: energy change -228 ± 3 kJ/mol; activation energy 299 ± 3 kJ/mol
- O/C(C#CF)=C(/O)C[SiH3]: energy change 25 ± 3 kJ/mol; activation energy 309 ± 3 kJ/mol  ([1,3] hydrogen shift)
# CCC1NC=C2C=CCN=C21
- CCC1=[NH+]CC2=C1[N-]CC=C2: energy change 129 ± 9 kJ/mol; activation energy 403 ± 9 kJ/mol  (hydrogen shift)
# C=C(C(C)=O)C1=C(O)C1
- C=C(C(C)=O)C1CC1=O: energy change -54 ± 2 kJ/mol; activation energy 154 ± 2 kJ/mol
- CC(=O)/C(C)=C1/CC1=O: energy change -37 ± 2 kJ/mol; activation energy 241 ± 2 kJ/mol  ([1,5] hydrogen shift)
- C=C(C(C)=O)C(C)=C=O: energy change -162 ± 2 kJ/mol; activation energy 258 ± 2 kJ/mol
- C=C(C=O)C(=C)C(C)=O: energy change -140 ± 2 kJ/mol; activation energy 294 ± 2 kJ/mol
# [BH3-]C/C=C1\C=CC=[S+]1
- BC(C)c1cccs1: energy change -97 ± 2 kJ/mol; activation energy 10 ± 2 kJ/mol
- BC/C=C1\CC=CS1: energy change -26 ± 2 kJ/mol; activation energy 120 ± 2 kJ/mol  ([1,5] hydrogen shift)
# Nc1ccc(CC(S)C(=O)O)cc1
- NC1=CC[C@@]2(C=C1)C[C@H](S)C(=O)O2: energy change 101 ± 4 kJ/mol; activation energy 277 ± 4 kJ/mol
- NC1=C[C@@H]2C3=C[C@H]1O[C@@]2(O)[C@@H](S)C3: energy change 263 ± 4 kJ/mol; activation energy 312 ± 4 kJ/mol
- Cc1ccc(N)cc1.O=C(O)C=S: energy change 111 ± 4 kJ/mol; activation energy 331 ± 4 kJ/mol
- N=C1C=CC(CC(S)C(=O)O)=CC1: energy change 107 ± 4 kJ/mol; activation energy 338 ± 4 kJ/mol  (hydrogen shift)
# C=C1C2=C1C2=O.CC1=NC1(C)F
- C=C1[C@@H]2C(=O)[C@]12N1C(=C)[C@]1(C)F: energy change -162 ± 4 kJ/mol; activation energy 145 ± 9 kJ/mol  (addition)
- C=C1N(CC2C3=C2C3=O)C1(C)F: energy change -48 ± 4 kJ/mol; activation energy 203 ± 4 kJ/mol  (addition)
# C=C(C)C(=C)C(C)(N)N
- C=C(C)C(=C)C(C)=N.N: energy change 41 ± 3 kJ/mol; activation energy 243 ± 3 kJ/mol  (loss of ammonia)
- C=C(N)N.C=C=C(C)C: energy change 114 ± 3 kJ/mol; activation energy 297 ± 3 kJ/mol
- C=C(C)C1(C)CC1(N)N: energy change 29 ± 3 kJ/mol; activation energy 343 ± 3 kJ/mol
# CN1OC1C(=C=O)C#N
- CN1C(=O)[C@@]2(C#N)O[C@@H]12: energy change -102 ± 3 kJ/mol; activation energy 128 ± 3 kJ/mol
- Cn1cc(C#N)c(=O)o1: energy change -184 ± 3 kJ/mol; activation energy 132 ± 3 kJ/mol  ([1,3] shift of a group)
- Cn1occ(C#N)c1=O: energy change -170 ± 3 kJ/mol; activation energy 149 ± 3 kJ/mol  ([1,3] shift of a group)
- CNC(=O)C(=C=O)C#N: energy change -299 ± 3 kJ/mol; activation energy 161 ± 9 kJ/mol
- C[n+]1coc([O-])c1C#N: energy change -258 ± 3 kJ/mol; activation energy 177 ± 9 kJ/mol
- C=NC(O)C(=C=O)C#N: energy change -173 ± 3 kJ/mol; activation energy 208 ± 3 kJ/mol
# C=C(C)C(C)C(=O)O
- CC=C(C)C.O=C=O: energy change -25 ± 1 kJ/mol; activation energy 166 ± 1 kJ/mol  (loss of carbon dioxide)
- C=C(C)CC.O=C=O: energy change -21 ± 1 kJ/mol; activation energy 311 ± 1 kJ/mol  (loss of carbon dioxide)
- C=C1CC(O)(O)C1C: energy change 127 ± 1 kJ/mol; activation energy 311 ± 1 kJ/mol
- C[C@@H]1COC(=O)[C@H]1C: energy change -32 ± 1 kJ/mol; activation energy 324 ± 1 kJ/mol
- C=C(C)C(C)=C(O)O: energy change 89 ± 1 kJ/mol; activation energy 324 ± 1 kJ/mol  ([1,3] hydrogen shift)
- C=C(C)C(C)=C=O.O: energy change 137 ± 1 kJ/mol; activation energy 326 ± 1 kJ/mol  (loss of water)
- C[C@@H]1C(=O)OC[C@@H]1C: energy change -28 ± 1 kJ/mol; activation energy 355 ± 2 kJ/mol
- C=C1CO[C@@H](O)[C@H]1C: energy change 83 ± 1 kJ/mol; activation energy 403 ± 1 kJ/mol